Easiest computed reactions found for [SiH3]c1ccc[nH]1, by partner (gas phase, no zero-point energy; reactants and products apart; ±0.7 kcal/mol)

| partner | products | barrier (kcal/mol) | reaction energy (kcal/mol) |
|---|---|---|---|
| phosphaethene | [SiH3][C@@]12C=C[C@@H](N1)PC2 | 11.9 | -7.8 |
| phosphoric acid | O=P(O)(O)OC1CC=C([SiH3])N1 | 23.6 | 6.1 |
| hydrogen fluoride | F[SiH2]c1ccc[nH]1.[H][H] | 26.7 | -28.5 |
| 1,3-butadiene | C=C[C@@H]1C[C@@H]2C=C[C@@]1([SiH3])N2 | 28.4 | 4.5 |
| cyclopentadiene | C1=CC([SiH2]c2ccc[nH]2)CC1 | 29.3 | -27.4 |
| hydroxyborane | OBC1([SiH3])CC=CN1 | 30.5 | -2.5 |
| 2-methoxybutadiene | C/C=C(\C[SiH2]c1ccc[nH]1)OC | 31.1 | -30.6 |
| vinyl alcohol | O[C@@H]1C[C@@]2([SiH3])C=C[C@@H]1N2 | 32.6 | 0.3 |
| hydrogen cyanide | [SiH3][C@@]12C=C[C@@H](C=N1)N2 | 37.3 | 27.8 |
| methanethiol | CSC1([SiH3])C=CCN1 | 38.0 | 7.9 |
| pyridine | C1=CC([SiH2]c2ccc[nH]2)C=NC1 | 38.1 | -0.5 |
| phenol | O=C1C=CC=C[C@@H]1[C@@H]1CC=C([SiH3])N1 | 41.3 | 18.3 |